Calculated reactions (gas phase, no zero-point energy; relative to separate molecules; closed-shell steps only; from a machine-learned potential)

C1[C@H]2C[C@@H]1[CH:2]=[CH:1]2.CB(C)N=C=[NH:3] → CB(C)N=C=[N:3][C@H:2]1[C@H]2C[C@H](C2)[CH2:1]1 (addition): broken N3–H4; formed C1–H4, C2–N3; Ea = 46.5 ± 0.9 kcal/mol

* * *

CC[CH:1](C=[NH:2])[O:3][NH2:4] → CC/[CH:1]=C/[NH2:2].[O:3]=[NH:4] (fragmentation): broken C1–O3, N4–H5; formed N2–H5; Ea = 42.2 ± 0.5 kcal/mol

NO[CH:3](C=[NH:4])[CH2:2][CH3:1] → NO/[CH:3]=C/[NH2:4].[CH2:1]=[CH2:2] (loss of ethylene): broken C1–H5, C2–C3; formed N4–H5; Ea = 58.8 ± 0.5 kcal/mol

CCC(O[NH2:3])[CH:1]=[NH:2] → CC[C@H]1O[NH:3][C@@H:1]1[NH2:2] (rearrangement): broken N3–H4; formed C1–N3, N2–H4; Ea = 59.9 ± 0.5 kcal/mol

CC[CH:1](C=N)[O:2][NH2:3] → CC[C:1](C=N)=[O:2].[NH3:3] (loss of ammonia): broken C1–H4, O2–N3; formed N3–H4; Ea = 65.0 ± 0.5 kcal/mol

* * *

C[C@@H]1[C@H](C#CCl)C[NH:1][C@@H:2]1[F:3] → C[C@@H]1[C@H](C#CCl)C[N:1]=[CH:2]1.[FH:3] (loss of hydrogen fluoride): broken N1–H4, C2–F3; formed F3–H4; Ea = 38.8 ± 0.7 kcal/mol

C[C@H]1[C@@H](F)[NH:3][CH2:2][C@H:1]1C#CCl → C[C@@H]([C@@H](F)[N:3]=[CH2:2])[CH2:1]C#CCl (rearrangement): broken C1–C2, N3–H4; formed C1–H4; Ea = 104.2 ± 0.7 kcal/mol

* * *

C[C@H](F)N1C(=S)C[C@H:1]2[S:2][C@@H:3]12 → CC(F)N1C(=S)C[C:1](=[S:2])[CH2:3]1 (rearrangement): broken C1–H4, S2–C3; formed C3–H4; Ea = 50.7 ± 0.7 kcal/mol

C[C@H](F)N1C(=S)C[C@H:1]2[S:2][C@@H:3]12 → CC(F)N1C(=S)C[C:1]([SH:2])=[CH:3]1 (rearrangement): broken C1–H4, S2–C3; formed S2–H4; Ea = 52.3 ± 0.7 kcal/mol

C[C@H](F)N1C(=S)C[C@H:1]2[S:2][C@@H:3]12 → CC(F)N1C(=S)C[CH:1]=[C:3]1[SH:2] (rearrangement): broken C1–S2, C3–H4; formed S2–H4; Ea = 59.8 ± 2.1 kcal/mol

S=C1C[C@H]2S[C@H]2N1[C@H:2]([CH3:1])[F:3] → S=C1C[C@H]2S[C@H]2N1[CH:2]=[CH2:1].[FH:3] (loss of hydrogen fluoride): broken C1–H4, C2–F3; formed F3–H4; Ea = 61.4 ± 0.7 kcal/mol

C[C@H](F)N1C(=S)[CH2:1][C@@H:2]2[C@H]1[S:3]2 → C[C@H](F)N1C(=S)[CH:1]=[CH:2][C@H]1[SH:3] (rearrangement): broken C1–H4, C2–S3; formed S3–H4; Ea = 61.7 ± 0.7 kcal/mol

C[C@H](F)N1C(=[S:1])[CH2:2][C@H]2S[C@H]21 → C[C@H](F)N1C([SH:1])=[CH:2][C@H]2S[C@H]21 ([1,3] hydrogen shift): broken C2–H3; formed S1–H3; Ea = 67.1 ± 0.7 kcal/mol